Isomers by computed energy, kcal/mol (gas phase, no zero-point energy; best shapes found; from a machine-learned potential)

| isomer | energy |
|---|---|
| C=CC(C=O)C=S | 0 |
| C=C/C=C/OC=S | 0 |
| C/C=C/C1OC1=S | 8 ± 1 |
| S=COC1C=CC1 | 9 ± 1 |
| C/C=C\C1OC1=S | 10 ± 1 |

---

| isomer | energy |
|---|---|
| C/N=C(C=O)\C(N=O)=N\OC | 0 |
| C/N=C(C=O)/C(N=O)=N/OC | 5 ± 2 |
| CO/N=C(\N=O)C1=CON1C | 49 ± 2 |

---

| isomer | energy |
|---|---|
| C/C(Cl)=C(\S)C=O | 0 |
| C=C(Cl)/C(S)=C\O | 11 ± 1 |
| C/C(Cl)=C1\SC1O | 17 ± 1 |
| CC1(Cl)OC=C1S | 25 ± 1 |
| C[C@]1(Cl)C(=S)[C@@H]1O | 34 ± 1 |

---

| isomer | energy |
|---|---|
| C=C1OCS/C1=C\Cl | 0 |
| ClC1CC2=C1SCO2 | 21 ± 1 |
| C=[O+]C1=C([S-])C(Cl)C1 | 49 ± 2 |
| Cl[C@H]1C[C@@H]2O[CH-][S+]=C12 | 50 ± 1 |

---

| isomer | energy |
|---|---|
| CC1CCC(N)=C(Br)C1 | 0 |
| CC1(C)CCC(N)=C1Br | 1 ± 1 |
| C=C(C)CC/C(N)=C/Br | 22 ± 1 |

---

| isomer | energy |
|---|---|
| C=C(F)[C@](C)(O)[C@@H](C)BN | 0 |
| BN[C@@]1(C)[C@@](C)(O)[C@]1(C)F | 19 ± 1 |
| C=C(F)[C@](C)(O)[C@]1(C)[BH2-][NH2+]1 | 32 ± 1 |
| C[C@]1([C@]2(C)[BH2-][NH2+]2)O[C@@]1(C)F | 33 ± 1 |
| [BH3-]/[NH+]=C(\C)C(C)(O)C(=C)F | 38 ± 1 |